Calculated reaction energies (gas phase, electronic energies; products apart; ±3 kJ/mol)

# C#CS[C@@](C)(F)[C@@H]1C[C@H]1CO

| product | reaction energy (kJ/mol) | kind |
|---|---|---|
| C=C(F)[C@@H]1C[C@H]1CO.C=C=S | 47 |  |
| C/C(F)=C/C(CO)CC=C=S | -91 |  |
| C#CS.C=C(F)[C@@H]1C[C@H]1CO | 113 |  |
| C[C@@]1(F)S[C]C[C@]12C[C@H]2CO | 36 |  |